Calculated reaction energies (gas phase, electronic energies; products apart; closed-shell steps only; machine-learned potential, ±1.5 kJ/mol)

Start: CCC#CP

| product | reaction energy (kJ/mol) |
|---|---|
| CCC1=CP1 | 16 |
| CCC=C=P | -6 |
| CC=C=C=P.[H][H] | 161 |
| C/C=C/C#[PH2] | 183 |
| C.C=C=C=P | 106 |